[1,2] shift of a group, calculated (electronic energies, gas phase; closed-shell steps only; from a machine-learned potential)

barrier, reaction energy in eV
CC12CC=C(O1)S2 | C[C@@]12C[C@@H]([C]O1)S2 | 0.09 ± 0.09 | -1.21 ± 0.09
CSC1([O-])OC(=O)C=C1CCl | CSC1(CCl)C=C([O-])OC1=O | 0.12 ± 0.03 | -0.22 ± 0.03
CON(P)C(C)=C=S | CO[PH2]=NC(C)=C=S | 1.44 ± 0.09 | -2.03 ± 0.03
CCS[C@@H]1/C(=C/Cl)N[C@@H]1C | CC[S+]1C=C([CH-]Cl)NC1C | 2.14 ± 0.09 | +1.09 ± 0.03
CC1(C)OCPSC1=O | C=[PH]1OC(C)(C)C(=O)S1 | 2.56 ± 0.03 | -0.07 ± 0.03
CC(C)[C@@H]1[C@H](ON)P1C | CC(C)[C@@H]1[C@H]([NH2+][O-])P1C | 2.76 ± 0.09 | +0.76 ± 0.03